Computed reactions, easiest found (gas phase, no zero-point energy; products apart; closed-shell steps only; ±2 kJ/mol)

Start: C[C@H]1CO[C@@](C)(CN)C1

| product | reaction energy (kJ/mol) | barrier (kJ/mol) | kind |
|---|---|---|---|
| C/C(=C\N)CC(C)CO | 33 | 287 |  |
| C/C(=C/N)CC(C)CO | 39 | 299 |  |

Start: CN(N)C1=CN(N)N1

| product | reaction energy (kJ/mol) | barrier (kJ/mol) | kind |
|---|---|---|---|
| CN(N)C(=N)/C=N/N | -202 | 37 | ring opening |
| CN(N)C1=CN=N1.N | 84 | 192 | loss of ammonia |
| CN(N)C1C=[N+]([NH-])N1 | 44 | 298 | [1,4] hydrogen shift |

Start: CC(C)(F)C1CN1

| product | reaction energy (kJ/mol) | barrier (kJ/mol) | kind |
|---|---|---|---|
| [CH2-]/[NH+]=C/C(C)(C)F | 95 | 205 | ring opening |
| C=C(C)C1CN1.F | 75 | 248 | loss of hydrogen fluoride |
| CC(C)=C1CN1.F | 106 | 286 | loss of hydrogen fluoride |
| C/N=C/C(C)(C)F | -43 | 287 |  |
| C[C@]1(F)C[C@@H]1CN | 9 | 358 |  |